[R]CC(=O)F with methylborane: calculated barriers for 7 substituents R (gas phase, no zero-point energy; reactants and products apart; lowest routes found; ±0.6 kcal/mol)

R = aminomethyl: BC.NCCC(=O)F → BF.CC(=O)CCN

| R | barrier (kcal/mol) | reaction energy (kcal/mol) |
|---|---|---|
| methyl | 26 | -29 |
| aminomethyl | 27 | -29 |
| 2-hydroxyethyl | 27 | -29 |
| ethynyl | 28 | -31 |
| chloromethyl | 29 | -30 |
| dihydroxyboryl | 29 | -34 |
| trifluoromethoxy | 31 | -33 |